Computed reactant, transition state and product (gas phase, electronic energies; ±1.8 kJ/mol)

C=C(N)SC(=C=C=O)CC → CCC#CC(=O)CC(N)=S ([3,3] sigmatropic shift)

19
reactant, positions in Å
C -1.45 0.90 -2.39
C -1.49 1.12 -1.07
N -1.56 2.36 -0.45
S -1.57 -0.27 0.03
C 0.07 -0.36 0.64
C 1.09 0.43 0.28
C 1.40 1.41 -0.50
O 1.85 2.30 -1.12
C 0.22 -1.46 1.66
C 1.37 -2.40 1.29
H -1.42 1.73 -3.08
H -1.45 -0.10 -2.77
H -1.19 3.11 -1.01
H -1.19 2.38 0.49
H 0.41 -1.00 2.62
H -0.72 -2.02 1.75
H 2.30 -1.85 1.22
H 1.47 -3.18 2.05
H 1.18 -2.88 0.33

19
transition state, 77 kJ/mol above the reactant
C -0.71 1.21 -1.88
C -1.57 1.24 -0.78
N -2.10 2.40 -0.30
S -1.67 -0.17 0.18
C 0.24 -0.45 0.47
C 1.18 0.18 -0.18
C 1.06 1.12 -1.20
O 1.75 1.83 -1.85
C 0.35 -1.48 1.56
C 1.43 -2.51 1.26
H -0.61 2.11 -2.48
H -0.68 0.28 -2.43
H -1.94 3.26 -0.79
H -2.45 2.43 0.64
H 0.58 -0.95 2.49
H -0.61 -1.97 1.70
H 2.39 -2.03 1.13
H 1.49 -3.23 2.08
H 1.20 -3.05 0.34

19
product, -65 kJ/mol relative to the reactant
C -1.59 0.67 -1.14
C -2.87 1.42 -0.81
N -2.74 2.75 -0.71
S -4.30 0.63 -0.65
C 1.10 -0.69 0.80
C 0.47 0.16 0.22
C -0.34 1.17 -0.43
O -0.03 2.34 -0.41
C 1.90 -1.69 1.50
C 2.96 -2.31 0.59
H -1.40 0.80 -2.21
H -1.75 -0.38 -0.95
H -1.82 3.17 -0.72
H -3.55 3.29 -0.47
H 2.37 -1.22 2.36
H 1.23 -2.47 1.88
H 3.64 -1.55 0.21
H 3.54 -3.04 1.15
H 2.50 -2.81 -0.26

Bond lengths, start to saddle to product (Å; atoms in order): S4–C5 1.75, 1.95, 5.74; C1–C7 3.45, 1.89, 1.52


O=C/C=C/C1CCC1 → O/C=C\[C@@H]1[C@H]2CC[C@@H]12

18
reactant, positions in Å
C -0.81 0.01 -0.25
C -1.70 0.05 -1.25
C -3.15 0.12 -0.99
O -3.65 0.12 0.11
C 0.66 -0.04 -0.42
C 1.33 -1.14 0.45
C 1.61 -0.07 1.53
C 1.39 1.01 0.45
H -1.20 0.04 0.77
H -1.38 0.03 -2.28
H -3.79 0.19 -1.89
H 0.91 -0.05 -1.48
H 0.72 -2.00 0.73
H 2.25 -1.49 -0.01
H 2.58 -0.10 2.02
H 0.83 -0.05 2.29
H 0.83 1.90 0.73
H 2.33 1.31 -0.01

18
transition state, 226 kJ/mol above the reactant
C -0.66 -0.50 -0.44
C -1.51 0.17 -1.38
C -2.17 1.24 -0.82
O -1.97 1.57 0.41
C 0.73 -0.76 -0.57
C 1.43 -1.40 0.63
C 1.19 -0.12 1.47
C 0.50 0.60 0.30
H -1.13 -0.88 0.46
H -1.44 0.01 -2.45
H -2.81 1.88 -1.43
H 1.20 -0.66 -1.54
H 0.96 -2.32 0.99
H 2.48 -1.59 0.45
H 2.11 0.36 1.79
H 0.54 -0.25 2.34
H -0.64 1.08 0.53
H 0.94 1.44 -0.23

18
product, +67 kJ/mol relative to the reactant
C -0.55 -0.37 -0.19
C -1.43 0.26 -1.21
C -2.10 1.39 -0.98
O -2.08 2.09 0.18
C 0.84 -0.73 -0.61
C 1.54 -1.51 0.50
C 1.31 -0.30 1.46
C 0.61 0.45 0.33
H -1.04 -1.04 0.51
H -1.55 -0.21 -2.18
H -2.75 1.85 -1.71
H 1.12 -0.71 -1.66
H 1.08 -2.46 0.77
H 2.60 -1.67 0.31
H 2.24 0.16 1.77
H 0.70 -0.49 2.34
H -1.47 1.64 0.78
H 0.70 1.50 0.10

Changing bonds at start, saddle and product (Å; atoms numbered as listed): C8–H17 1.09, 1.26, 2.45; C1–C8 2.52, 1.76, 1.51; O4–H17 4.86, 1.43, 0.96


CCC1(C)CCC(=O)C1=O → C=C.CC1=C(O)C(=O)CC1 (loss of ethylene)

22
reactant, positions in Å
C -0.05 2.41 0.45
C 0.36 1.22 -0.41
C -0.40 -0.09 -0.12
C -1.90 0.11 -0.19
C 0.12 -1.20 -1.05
C 1.44 -1.70 -0.44
C 1.26 -1.51 1.05
O 1.90 -2.00 1.94
C 0.05 -0.57 1.25
O -0.42 -0.29 2.32
H 0.01 2.16 1.51
H -1.07 2.73 0.23
H 0.61 3.26 0.27
H 0.20 1.46 -1.47
H 1.44 1.05 -0.30
H -2.42 -0.84 -0.08
H -2.18 0.54 -1.15
H -2.25 0.77 0.60
H 0.23 -0.85 -2.07
H -0.61 -2.02 -1.06
H 1.67 -2.74 -0.67
H 2.28 -1.09 -0.76

22
transition state, 220 kJ/mol above the reactant
C 0.13 2.33 0.76
C 0.36 1.55 -0.38
C -0.59 -0.42 -0.17
C -2.01 -0.02 -0.39
C 0.14 -1.28 -1.16
C 1.42 -1.74 -0.45
C 1.33 -1.17 0.96
O 2.17 -1.26 1.82
C 0.01 -0.47 1.08
O -0.35 0.22 2.10
H -0.22 1.37 1.64
H -0.73 3.00 0.75
H 0.99 2.69 1.30
H -0.29 1.63 -1.24
H 1.36 1.20 -0.60
H -2.65 -0.90 -0.30
H -2.16 0.40 -1.38
H -2.34 0.70 0.36
H 0.34 -0.73 -2.08
H -0.49 -2.13 -1.44
H 1.52 -2.82 -0.40
H 2.33 -1.36 -0.92

22
product, +67 kJ/mol relative to the reactant
C 0.99 2.17 -0.53
C 1.37 1.85 -1.76
C -1.07 -0.59 0.29
C -2.50 -0.27 0.01
C -0.21 -1.34 -0.69
C 1.17 -1.46 -0.01
C 1.02 -0.71 1.29
O 1.85 -0.48 2.14
C -0.37 -0.25 1.38
O -0.77 0.46 2.45
H 0.00 0.52 3.03
H -0.01 2.53 -0.32
H 1.67 2.09 0.31
H 0.70 1.94 -2.60
H 2.37 1.50 -1.97
H -3.08 -1.18 -0.14
H -2.58 0.32 -0.90
H -2.94 0.29 0.83
H -0.13 -0.78 -1.63
H -0.64 -2.31 -0.93
H 1.44 -2.50 0.21
H 1.97 -1.03 -0.59

Changing bonds at start, saddle and product (Å; atoms numbered as listed): C1–H11 1.09, 1.35, 4.05; C2–C3 1.55, 2.20, 4.02; O10–H11 2.62, 1.24, 0.97